Lowest calculated barriers found (gas phase, no zero-point energy; reactants and products apart; ±2 kJ/mol)

BC.COCOCCl

| product | barrier (kJ/mol) | reaction energy (kJ/mol) |
|---|---|---|
| CBCl.COCOC | 93 | -151 |
| BCOCOCCl.C | 143 | 6 |
| BCCOC.OCCl | 283 | -2 |

CCC(C)(C)/N=C(\C)S

| product | barrier (kJ/mol) | reaction energy (kJ/mol) |
|---|---|---|
| CCC(C)(C)NC(C)=S | 103 | -62 |

CSC(C=O)/C=C/O

| product | barrier (kJ/mol) | reaction energy (kJ/mol) |
|---|---|---|
| C=S.O/C=C/C=C/O | 181 | 133 |
| C=S.O=C/C=C\CO | 181 | 125 |
| C=S.O=C/C=C/CO | 198 | 117 |
| C/[S+]=C(\C=C\O)C[O-] | 212 | 205 |
| CS.O=C/C=C/C=O | 252 | 54 |
| CSC(C=O)CC=O | 269 | -32 |